Lowest calculated barriers found (electronic energies, gas phase; reactants and products apart; closed-shell steps only)

Reactant: CN1NC(=C=C=S)C1N
Product: C/N=[NH+]/C(C#C[S-])=C\N
Barrier: 37.6 ± 0.6 kcal/mol
Reaction energy: 9.1 ± 2.1 kcal/mol

Reactant: CN1NC(=C=C=S)C1N
Product: CN1N=C(C=C=S)C1N
Barrier: 55.2 ± 0.6 kcal/mol
Reaction energy: -12.2 ± 0.6 kcal/mol

Reactant: CN1NC(=C=C=S)C1N
Product: CN(C=N)NC#CC=S
Barrier: 62.2 ± 0.6 kcal/mol
Reaction energy: 2.2 ± 0.6 kcal/mol


Reactant: C=C(C)P(C)Cl.C=CC(C)SP
Product: C=C(CCCC(C)SP)P(C)Cl
Barrier: 35.8 ± 0.8 kcal/mol
Reaction energy: -22.0 ± 0.8 kcal/mol

Reactant: C=C(C)P(C)Cl.C=CC(C)SP
Product: C=C(C[C@H](C)[C@H](C)SP)P(C)Cl
Barrier: 35.9 ± 0.8 kcal/mol
Reaction energy: -21.8 ± 0.8 kcal/mol

Reactant: C=C(C)P(C)Cl.C=CC(C)SP
Product: C=CC(C)SPC(C)(C)P(C)Cl
Barrier: 60.5 ± 0.8 kcal/mol
Reaction energy: -26.6 ± 0.8 kcal/mol


Reactant: C=NC(S)CS.CN=C1N(C)NN1C
Product: C=NC1(N(C)C(S)CS)N(C)NN1C
Barrier: 43.3 ± 1.0 kcal/mol
Reaction energy: -1.8 ± 1.0 kcal/mol


Reactant: C#CSCC(N)(F)CCC
Product: C#CSCC(=N)CCC.F
Barrier: 40.5 ± 0.7 kcal/mol
Reaction energy: 15.5 ± 0.7 kcal/mol

Reactant: C#CSCC(N)(F)CCC
Product: C#CS/C=C(/N)CCC.F
Barrier: 41.8 ± 0.7 kcal/mol
Reaction energy: 16.8 ± 0.7 kcal/mol

Reactant: C#CSCC(N)(F)CCC
Product: C#CSC/C(N)=C\CC.F
Barrier: 46.0 ± 0.7 kcal/mol
Reaction energy: 17.3 ± 0.7 kcal/mol

Reactant: C#CSCC(N)(F)CCC
Product: C#CSC(F)(CN)CCC
Barrier: 67.2 ± 0.7 kcal/mol
Reaction energy: 8.7 ± 0.7 kcal/mol

Reactant: C#CSCC(N)(F)CCC
Product: CCCC1(F)CS[C]CN1
Barrier: 68.1 ± 0.7 kcal/mol
Reaction energy: 13.7 ± 0.7 kcal/mol

Reactant: C#CSCC(N)(F)CCC
Product: C#CS[CH-]C([NH3+])(F)CCC
Barrier: 69.5 ± 0.7 kcal/mol
Reaction energy: 65.7 ± 0.7 kcal/mol

Reactant: C#CSCC(N)(F)CCC
Product: C=C1SC[C@](N)(F)[C@@H]1CC
Barrier: 84.4 ± 2.1 kcal/mol
Reaction energy: -35.3 ± 0.7 kcal/mol


Reactant: N#CC1C=CNC1
Product: C1=CCN=C1.[C-]#[NH+]
Barrier: 58.0 ± 0.5 kcal/mol
Reaction energy: 33.3 ± 0.5 kcal/mol

Reactant: N#CC1C=CNC1
Product: N#CC1[CH-][NH+]=CC1
Barrier: 58.9 ± 0.5 kcal/mol
Reaction energy: 30.8 ± 0.5 kcal/mol

Reactant: N#CC1C=CNC1
Product: C=[NH+][CH-]/C=C/C#N
Barrier: 63.0 ± 0.5 kcal/mol
Reaction energy: 32.7 ± 0.5 kcal/mol


Reactant: CNC1=C(C)C(N)SC1
Product: CN/C(C[S-])=C(\C)C=[NH2+]
Barrier: 41.6 ± 0.7 kcal/mol
Reaction energy: 14.4 ± 0.7 kcal/mol

Reactant: CNC1=C(C)C(N)SC1
Product: C=C(NC)/C(C)=C(/N)S
Barrier: 66.8 ± 0.7 kcal/mol
Reaction energy: 15.0 ± 0.6 kcal/mol

Reactant: CNC1=C(C)C(N)SC1
Product: CN[C@H]1CS[C@@H]2N[C@@]21C
Barrier: 81.8 ± 0.7 kcal/mol
Reaction energy: 16.3 ± 0.6 kcal/mol

Reactant: CNC1=C(C)C(N)SC1
Product: CNC1=C(C)[S+]([CH-]N)C1
Barrier: 97.9 ± 2.1 kcal/mol
Reaction energy: 67.0 ± 0.6 kcal/mol

Reactant: CNC1=C(C)C(N)SC1
Product: CN=C=C(C)C(N)SC
Barrier: 110.0 ± 0.7 kcal/mol
Reaction energy: 25.5 ± 0.6 kcal/mol